Computed barriers and reaction energies (gas phase, no zero-point energy; relative to separate molecules; closed-shell steps only; ±0.6 kcal/mol)

CC(C)(C)[C:1]#[N:2].O[NH2:3] → CC(C)(C)[C:1](=[NH:2])[NH:3]O (addition): broken N3–H4; formed C1–N3, N2–H4; barrier 53.3 kcal/mol; ΔE = -10.2 kcal/mol